[R]CC(=O)SC with formic acid (addition): calculated barriers against R (electronic energies, gas phase; relative to separate molecules; lowest routes found; machine-learned potential, ±0.7 kcal/mol)

R = trifluoromethyl: CSC(=O)CC(F)(F)F.O=CO → CSC(O)(CC(F)(F)F)OC=O

| R | barrier relative to R = H (kcal/mol) | reaction energy (kcal/mol) |
|---|---|---|
| H | 0.0 | 2.3 |
| formyl | 1.1 | 1.6 |
| trifluoromethyl | 1.2 | 3.1 |
| allyl | 1.8 | 2.6 |
| fluoromethyl | 2.0 | 2.7 |
(R = H: 15.7 kcal/mol)